Loss of hydrogen sulfide, calculated reaction energy (gas phase, no zero-point energy; products apart; closed-shell steps only)

reaction energy in eV
SC1CCN1>>C1=NCC1.S  0.79 ± 0.02
CC1=C([SiH](C)NCS)C1>>C=N[SiH](C)C1=C(C)C1.S  0.95 ± 0.03
CC[C@]1(C)CNC[C@]1(O)S>>CCC1(C)CNCC1=O.S  0.25 ± 0.03
C/C(=C\CS)CN>>C=CC(=C)CN.S  0.84 ± 0.02
CCC(S)/N=C(\N)C1=NCC1>>CC/C=N/C(=N)C1=NCC1.S  1.11 ± 0.03
C/C(=C\CS)CN>>C=C/C(C)=C/N.S  0.50 ± 0.02
BC(O)(CC)C(C)(C)S>>CCC(=[OH+])C1(C)[BH2-]C1.S  0.38 ± 0.03
SCC1=CCCCN1>>C=C1C=CCCN1.S  0.82 ± 0.02
CC(S)CBr>>C=CCBr.S  1.01 ± 0.02
C=C(C)C[C@]1(S)[SiH2][C@H]1C>>C=C(C)/C=C1/[SiH2]C1C.S  1.03 ± 0.03
CC(S)CBr>>C/C=C/Br.S  1.00 ± 0.02
C=C1C[C@H](S)[C@@H](O)[C@H](O)N1S>>C=C1C=C[C@@H](O)[C@H](O)N1S.S  0.81 ± 0.03